Loss of propene, calculated barrier (electronic energies, gas phase; closed-shell steps only)

barrier in kJ/mol
C=CCSC | C=CC.C=S | 182 ± 2
COB(C(C)C)C(C)N | C=CC.COBC(C)N | 207 ± 3
C=CCC(C)C(C)=S | C=CC.C=CC(C)=S | 220 ± 2
C=CC[Si](C)(C)C | C=CC.C=[Si](C)C | 252 ± 2
C=CCC(C)C | C=CC.C=CC | 253 ± 1
CC(C)CC=O | C=CC.C=CO | 255 ± 1
C=CC[C@]1(C)C[C@@](F)(Br)[C@H]1O | C=C1C[C@@](F)(Br)[C@H]1O.C=CC | 256 ± 3
C=CCC(=O)CS | C=CC.O=C1CS1 | 284 ± 2
C=CC/C=C/CCCl | C#CCCCl.C=CC | 295 ± 2
CC1CN(C(O)=C=CBr)C1 | C=CC.OC1=NC/C1=C/Br | 301 ± 4